Computed reactions, easiest found (electronic energies, gas phase; reactants and products apart; closed-shell steps only)

**C=NN(CN)C(=C)OC**
- C=N.C=N/N=C(/C)OC: reaction energy 38 ± 3 kJ/mol   activation energy 186 ± 3 kJ/mol
- C=C(/N=N/C)OC.C=N: reaction energy 90 ± 3 kJ/mol   activation energy 228 ± 3 kJ/mol
- C=N.C=NNC(=C)OC: reaction energy 89 ± 3 kJ/mol   activation energy 254 ± 3 kJ/mol
- C#N.C=C(NCN)OC: reaction energy -69 ± 3 kJ/mol   activation energy 279 ± 3 kJ/mol  (loss of hydrogen cyanide)

* * *

**CC(C)C(F)=S.Cc1ososc1C**
- C=C1OSOS[C@]1(C)S[C@@H](F)C(C)C: reaction energy -4 ± 4 kJ/mol   activation energy 147 ± 4 kJ/mol  (addition)

* * *

**CN1CC=NCN1**
- C=CN=C.CN=N: reaction energy 131 ± 2 kJ/mol   activation energy 251 ± 3 kJ/mol  (retro-[4+2] cycloaddition)
- CNC/C=N\C=N: reaction energy -33 ± 2 kJ/mol   activation energy 280 ± 2 kJ/mol
- C=NC/C=N\CN: reaction energy -16 ± 2 kJ/mol   activation energy 311 ± 2 kJ/mol
- C=NN(C)CC=N: reaction energy 40 ± 2 kJ/mol   activation energy 411 ± 2 kJ/mol